Isomers by computed energy, kJ/mol (electronic energies, gas phase; best shapes found; machine-learned potential, ±3 kJ/mol)

isomer,energy
C=CC1=C(O)CC(F)C1,0
CC(F)CC1=CCC1=O,50
C=CC(=C=O)CC(C)F,51

---

isomer,energy
COC1=CC(C(C)C)OC1=N,0
CO/C(C#N)=C/C(O)C(C)C,41
CC(C)[C@@H](O)[C@@H]1CO[C@H]1C#N,60
COC(=C=N)/C=C(/O)C(C)C,151

---

isomer,energy
C/C=C/[C@](C)(O)[C@@H](C)F,0
C=CC[C@](C)(O)[C@@H](C)F,7
C=C(C[C@@H](C)O)[C@@H](C)F,13
C[C@@H]1C[C@@](C)([C@@H](C)F)O1,23
C[C@@H]1[CH-][C@@](C)([C@@H](C)F)[OH+]1,394

---

isomer,energy
CCC(Cl)=C=CC#N,0
CC=C=C(Cl)CC#N,0
CCC1=C(Cl)C1C#N,65
CC=C=C(Cl)C=C=N,94